Calculated reactions, lowest barriers found (electronic energies, gas phase; reactants and products apart; closed-shell steps only; from a machine-learned potential, ±0.03 eV)

N#CC(F)(OCO)C(=O)F
→ F.N#CC1(F)OCOC1=O: barrier 1.80 eV, energy change -0.07 eV  (loss of hydrogen fluoride)
→ C=O.N#CC(O)(F)C(=O)F: barrier 1.81 eV, energy change +0.72 eV  (loss of formaldehyde)
→ N#C[C@]1(F)OCO[C@]1(O)F: barrier 1.88 eV, energy change -0.26 eV
→ N=C=C(F)C(=O)F.O=CO: barrier 2.63 eV, energy change +0.50 eV  (loss of formic acid)
→ N=C1OCOC1(F)C(=O)F: barrier 2.77 eV, energy change -0.46 eV
→ N#C/C(F)=C(/O)F.O=CO: barrier 3.11 eV, energy change +0.36 eV  (loss of formic acid)
C[C@H]1CO[C@](F)(Cl)C1=O
→ CC1=C(O)C(F)(Cl)OC1: barrier 3.34 eV, energy change +0.12 eV
→ CC1=C([O-])C(F)(Cl)[OH+]C1: barrier 3.35 eV, energy change +2.92 eV  (hydrogen shift)
→ C=C(C)C(=O)C(O)(F)Cl: barrier 3.35 eV, energy change +0.11 eV
→ C=CCOC(F)(Cl)C=O: barrier 3.46 eV, energy change +1.10 eV
COC(N)ON.OC/N=C\Cl
→ COC(N)ON/C=N\CO.Cl: barrier 0.94 eV, energy change -0.21 eV
C=C(N)S[C@]1(C)C=N[C@]1(C)O
→ C=C(N)S/C(C)=C\N=C(/C)O: barrier 1.20 eV, energy change -0.62 eV  (ring opening)
→ C[C@@]12SC(=N)C[C@@H]1N[C@]2(C)O: barrier 1.80 eV, energy change -1.16 eV
→ C=C1C=NC1(C)O.CC(N)=S: barrier 1.94 eV, energy change +0.54 eV
→ CC(=N)S[C@]1(C)C=N[C@]1(C)O: barrier 2.79 eV, energy change -0.18 eV  ([1,3] hydrogen shift)